Partners for N#Cc1ccc(N)cc1: lowest computed barriers found (gas phase, no zero-point energy; relative to separate molecules; closed-shell steps only; machine-learned potential, ±4 kJ/mol)

| partner | products | barrier (kJ/mol) | reaction energy (kJ/mol) |
|---|---|---|---|
| ozone | N#C[C@@]12C=CC(N)=C[C@@H]1OOO2 | 73 | -68 |
| formic acid | N=C(OC=O)c1ccc(N)cc1 | 95 | -4 |
| nitrone | CN1C[C@@]2(C#N)C=CC(N)=C[C@H]2O1 | 111 | 22 |
| hydrogen bromide | N=C(Br)c1ccc(N)cc1 | 111 | -23 |
| isoprene | CC1=CC[C@@H]2C(N)=CC=C(C#N)[C@@H]2C1 | 145 | -59 |
| furan | N#C[C@@]12C=CC(N)=C[C@@H]1[C@H]1C=C[C@@H]2O1 | 173 | 102 |
| acetic acid | CC(O)(O)C1C=C(C#N)C=CC1=N | 178 | 115 |
| dimethylamine | CN(C)C(=N)c1ccc(N)cc1 | 197 | -55 |
| hydroxyborane | BOC(=N)c1ccc(N)cc1 | 209 | -14 |
| ammonia | N=C(N)c1ccc(N)cc1 | 235 | -38 |